Computed reactions and their energies (gas phase, electronic energies; reactants and products apart; closed-shell steps only; machine-learned potential, ±0.8 kcal/mol)

C[C@]1(F)[C@@H]2C[N:1]21.[SiH2]1[CH2:2][O:3]1 → CC1(F)C2C[N+:1]21[CH2:2][SiH2][O-:3] (two become one): broken C2–O3; formed N1–C2; ΔE = -20 kcal/mol

---

C/C=N/C[O:1][OH:2].C1=C[PH:3]CCC1 → C/C=N/C[O:1][PH:3]1([OH:2])C=CCCC1 (two become one): broken O1–O2; formed O1–P3, O2–P3; ΔE = -77 kcal/mol

C/[CH:1]=[N:2]/COO.C1=[CH:3]CCC[PH:4]1 → C[CH2:1][N:2](COO)[CH:3]1C=[P:4]CCC1 (addition): broken P4–H5; formed C1–H5, N2–C3; ΔE = -8 kcal/mol

C/C=N/C[O:1][OH:2].C1CP[CH:4]=[CH:3]C1 → C/C=N/C[O:1][C@@H:4]1PCCC[C@@H:3]1[OH:2] (two become one): broken O1–O2; formed O1–C4, O2–C3; ΔE = -74 kcal/mol

---

C1O[BH:2][CH2:3]1.CCN1C[CH2:1]1 → CCN1C[CH:1]1[BH:2]OC[CH3:3] (two become one): broken C1–H4, B2–C3; formed C1–B2, H4–C3; ΔE = -29 kcal/mol

---

CC/C(C#N)=N\[PH:1][CH2:2][OH:3] → CC/C(C#N)=N\[P:1]=[CH2:2].[OH2:3] (loss of water): broken P1–H4, C2–O3; formed O3–H4; ΔE = 9 kcal/mol

C[CH2:1]/[C:2](C#N)=N\PC[OH:3] → C[CH3:1].N#C[C:2]1=NPC[O:3]1 (loss of ethane): broken C1–C2, O3–H4; formed C1–H4, C2–O3; ΔE = 7 kcal/mol

---

CNCC(C)(C)/C(C)=[C:1](/[CH3:2])[OH:3] → CNCC(C)(C)C(C)=[C:1]=[CH2:2].[OH2:3] (loss of water): broken C1–O3, C2–H4; formed O3–H4; ΔE = 29 kcal/mol

CNCC(C)(C)/C(C)=[C:1](/[CH3:2])[OH:3] → CNCC(C)(C)C(C)=[C:1]=[O:3].[CH4:2] (loss of methane): broken C1–C2, O3–H4; formed C2–H4; ΔE = 16 kcal/mol

---

B1CC1OC#[CH:2].BrC1CN1[OH:1] → Br[C@@H]1CN1[O:1][CH2:2][C]O[C@H]1BC1 (addition): broken O1–H3; formed O1–C2, H3–C2; ΔE = 5 kcal/mol

B1CC1O[C:3]#[CH:2].ON1C(Br)[CH2:1]1 → ON1[C@H](Br)[C@@H:1]1[C:3](O[C@H]1BC1)=[CH2:2] (addition): broken C1–H4; formed C1–C3, H4–C2; ΔE = -52 kcal/mol